Easiest reactions found, calculated (electronic energies, gas phase; relative to separate molecules; products apart, ions in contact; closed-shell steps only)

reactant: C#COC(C)(C)[SiH3]
product: C=C(C)[SiH3].C=C=O
barrier: 111 ± 2 kJ/mol
reaction energy: -77 ± 2 kJ/mol

reactant: C#COC(C)(C)[SiH3]
product: CC(C)[SiH2]C=C=O
barrier: 142 ± 2 kJ/mol
reaction energy: -240 ± 2 kJ/mol

reactant: C#COC(C)(C)[SiH3]
product: C=C=O.CC(C)=[SiH2]
barrier: 161 ± 2 kJ/mol
reaction energy: 1 ± 2 kJ/mol

reactant: C#COC(C)(C)[SiH3]
product: CC1(C)O[C]C[SiH2]1
barrier: 172 ± 2 kJ/mol
reaction energy: -23 ± 2 kJ/mol

---

reactant: COC1=C=C(C)C(F)C=N1
product: CC#C/C(=N\C=C\F)OC
barrier: 65 ± 3 kJ/mol
reaction energy: -80 ± 3 kJ/mol

reactant: COC1=C=C(C)C(F)C=N1
product: COc1cc(C)c(F)cn1
barrier: 138 ± 3 kJ/mol
reaction energy: -336 ± 3 kJ/mol

reactant: COC1=C=C(C)C(F)C=N1
product: COC1=N[C@H](C)[C@@H](F)C#C1
barrier: 278 ± 3 kJ/mol
reaction energy: 12 ± 3 kJ/mol

---

reactant: CCC#COCN=S
product: C=NSC(=C=O)CC
barrier: 12 ± 9 kJ/mol
reaction energy: -246 ± 9 kJ/mol

---

reactant: CC1OCCC(=O)C1=O
product: C=CC(=O)C(=O)C(C)O
barrier: 264 ± 2 kJ/mol
reaction energy: 24 ± 2 kJ/mol

reactant: CC1OCCC(=O)C1=O
product: C/C=C(/O)C(=O)CC=O
barrier: 282 ± 2 kJ/mol
reaction energy: 14 ± 2 kJ/mol

reactant: CC1OCCC(=O)C1=O
product: C/C=C(\O)C(=O)CC=O
barrier: 285 ± 2 kJ/mol
reaction energy: -12 ± 2 kJ/mol

reactant: CC1OCCC(=O)C1=O
product: CC1OCC=C(O)C1=O
barrier: 286 ± 2 kJ/mol
reaction energy: -18 ± 2 kJ/mol

reactant: CC1OCCC(=O)C1=O
product: CC1=C(O)C(=O)CCO1
barrier: 298 ± 2 kJ/mol
reaction energy: -43 ± 2 kJ/mol

reactant: CC1OCCC(=O)C1=O
product: C=CC(=O)C(=O)CCO
barrier: 304 ± 2 kJ/mol
reaction energy: 31 ± 2 kJ/mol

---

reactant: CC1(C)CC1CCC=S
product: CC1(C)CC1C/C=C/S
barrier: 252 ± 3 kJ/mol
reaction energy: 4 ± 3 kJ/mol

reactant: CC1(C)CC1CCC=S
product: C=CC1CC1(C)C.C=S
barrier: 260 ± 9 kJ/mol
reaction energy: 117 ± 3 kJ/mol

reactant: CC1(C)CC1CCC=S
product: CC(C)=CCCCC=S
barrier: 296 ± 9 kJ/mol
reaction energy: -28 ± 3 kJ/mol

reactant: CC1(C)CC1CCC=S
product: C=C(C)CCCCC=S
barrier: 321 ± 9 kJ/mol
reaction energy: -22 ± 3 kJ/mol

reactant: CC1(C)CC1CCC=S
product: C=C(C)C(C)CCC=S
barrier: 394 ± 3 kJ/mol
reaction energy: -23 ± 3 kJ/mol

---

reactant: CCSC(S)Br.S=CC12C=C1O2
product: CCS[C@H](Br)SSC[C@@]12C=C1O2
barrier: 112 ± 4 kJ/mol
reaction energy: -128 ± 4 kJ/mol

---

reactant: CC#CC1CC(=S)/C1=C\C
product: CC=C=C1CC=C=C(C)S1
barrier: 208 ± 3 kJ/mol
reaction energy: 63 ± 3 kJ/mol

reactant: CC#CC1CC(=S)/C1=C\C
product: C=C[C@]12C(=S)C[C@H]1/C2=C\C
barrier: 226 ± 3 kJ/mol
reaction energy: 28 ± 3 kJ/mol

reactant: CC#CC1CC(=S)/C1=C\C
product: CC1=[S+][C-]2C[C@H]3[C@@]14[C@@H](C)[C@]234
barrier: 358 ± 3 kJ/mol
reaction energy: 315 ± 9 kJ/mol

---

reactant: COC[NH2+]CC1CCC1
product: C=[NH+]CC1CCC1.CO
barrier: 148 ± 3 kJ/mol
reaction energy: 37 ± 3 kJ/mol

reactant: COC[NH2+]CC1CCC1
product: COC[NH2+]CCC1CC1
barrier: 462 ± 3 kJ/mol
reaction energy: 3 ± 3 kJ/mol

---

reactant: O=C(B(O)O)C1CO1
product: O=C=CCOB(O)O
barrier: 188 ± 2 kJ/mol
reaction energy: -150 ± 2 kJ/mol

reactant: O=C(B(O)O)C1CO1
product: OB(O)C1=COCO1
barrier: 234 ± 2 kJ/mol
reaction energy: -47 ± 2 kJ/mol

reactant: O=C(B(O)O)C1CO1
product: OB(O)/C(O)=C1/CO1
barrier: 324 ± 2 kJ/mol
reaction energy: 55 ± 2 kJ/mol

---

reactant: C=NC/C(=C\F)ONC
product: C=N.C=NCC(=O)CF
barrier: 105 ± 3 kJ/mol
reaction energy: -125 ± 3 kJ/mol

reactant: C=NC/C(=C\F)ONC
product: C#N.C=C(CF)ONC
barrier: 195 ± 3 kJ/mol
reaction energy: -13 ± 3 kJ/mol

reactant: C=NC/C(=C\F)ONC
product: CNO[C@]12CN1C[C@H]2F
barrier: 277 ± 9 kJ/mol
reaction energy: 29 ± 3 kJ/mol

---

reactant: CC1(C)CCC=CN1
product: C=C(C)C.C=CC=N
barrier: 258 ± 2 kJ/mol
reaction energy: 157 ± 2 kJ/mol

reactant: CC1(C)CCC=CN1
product: C=C(C)CC/C=C\N
barrier: 319 ± 2 kJ/mol
reaction energy: 79 ± 2 kJ/mol

reactant: CC1(C)CCC=CN1
product: CC(C)=CCCC=N
barrier: 349 ± 2 kJ/mol
reaction energy: 69 ± 2 kJ/mol

reactant: CC1(C)CCC=CN1
product: C.CC1=NC=CCC1
barrier: 405 ± 2 kJ/mol
reaction energy: 66 ± 2 kJ/mol

reactant: CC1(C)CCC=CN1
product: CC/C=C\N=C(C)C
barrier: 437 ± 2 kJ/mol
reaction energy: 64 ± 2 kJ/mol

reactant: CC1(C)CCC=CN1
product: C[C@]12CC[C@H](CN1)C2
barrier: 477 ± 2 kJ/mol
reaction energy: -6 ± 2 kJ/mol

---

reactant: COB/C(=C\O)CN
product: COBC(C=O)CN
barrier: 240 ± 2 kJ/mol
reaction energy: -1 ± 2 kJ/mol